Loss of ethylene: 6 computed examples (gas phase, no zero-point energy; products apart; closed-shell steps only; machine-learned potential, ±0.5 kcal/mol)

reaction energy in kcal/mol
CCC(C)C(=O)Cl → C/C=C(/O)Cl.C=C: 46.3
CCC1(C)C=CS1 → C=C.CC1=CCS1: 25.6
CC[C@H](Cl)[C@@H](C)Cl → C=C.CC(Cl)CCl: 27.8
CCOP(C)CN=O → C=C.CP(O)CN=O: 17.0
C=C[C@H]1COB(C)[C@@H]1C#N → C=C.CB1OCC=C1C#N: 19.7
CC=C=NC(S)CC → C/C=C/N=C/S.C=C: 14.9